Isomers by computed energy, kcal/mol (gas phase, no zero-point energy; best shapes found; ±0.6 kcal/mol)

CC1CCCC(=O)N1  0
CC1CCCC(O)=N1  10
CCCC(C)N=C=O  13
C/C=C\CCC(N)=O  16
C=CCCCC(N)=O  18
C/C=N/C(=O)CCC  23
C/C=N\C(=O)CCC  25
C/C=C\CCC(=N)O  28
C=CCCCC(=N)O  28
CC(=N)CCCC=O  30

---

O=C(C#CCF)CCl  0
O=CC(Cl)C#CCF  4
OCC(Cl)=C=C=CF  20
FCC#CC1(Cl)CO1  25
FCC1=C=C(Cl)CO1  29
FCC(Cl)=C=C1CO1  32

---

OC/C(=C/Br)C(O)Cl  0
O/C=C(/CO)C(Cl)Br  4
O[C@@H](Cl)[C@@]1(CBr)CO1  9
OC[C@@]1(CBr)O[C@@H]1Cl  10

---

NC1=CC(=O)CNC1  0
N=C1C=C(O)CNC1  10
CNCC(N)=C=C=O  30
NC1=C=C(O)CNC1  46
C=NCC(N)=C=CO  52

---

CCn1ncnc1O  0
CCn1[nH]cnc1=O  10
CC[NH+]1N=CN=C1[O-]  22
C/C=[NH+]\C([O-])=N/C=N  23
CC/N=N/CN=C=O  27
C/C=N/NCN=C=O  27
CCN1O/C1=N/C=N  73

---

CC1NNCN1C  0
C=CN(C)CNN  12
C=C[NH+](C)C[N-]N  75